Calculated barriers (electronic energies, gas phase; ±0.7 kcal/mol)

Start: C=C1NN[C@@]1([SiH3])[C@@H]1CO1
→ C=C1NN/C1=C\CO[SiH3]: activation energy 31.6 kcal/mol
→ [SiH3][C@@]1([C@@H]2CO2)NN2C[C@H]21: activation energy 71.9 kcal/mol

Start: CN1CN2CCCC(=N1)C2
→ C=NCCCC(=C)/N=N/C: activation energy 36.5 kcal/mol
→ C/N=C/N1CCCC(=N)C1: activation energy 62.3 kcal/mol